Lowest calculated barriers found (gas phase, electronic energies; products apart; machine-learned potential)

reaction, barrier, reaction energy (kJ/mol)
CCC([SiH3])/C(Cl)=C(\C)OC >> CCC=C=C(C)OC.[SiH3]Cl  226 ± 3  +8 ± 3
CCC([SiH3])/C(Cl)=C(\C)OC >> C=C.COC(C)/C(Cl)=C/[SiH3]  245 ± 3  +95 ± 3
CCC([SiH3])/C(Cl)=C(\C)OC >> C=C.COC(C)/C(Cl)=C\[SiH3]  265 ± 3  +92 ± 3
CCC([SiH3])/C(Cl)=C(\C)OC >> C=C(OC)/C(Cl)=C/[SiH3].CC  302 ± 9  +64 ± 3
CCC([SiH3])/C(Cl)=C(\C)OC >> C=C=C(Cl)C([SiH3])CC.CO  328 ± 3  +129 ± 3
CCC([SiH3])/C(Cl)=C(\C)OC >> CO[C@]1(C)CC[C@H]([SiH3])[C@H]1Cl  463 ± 3  -69 ± 3
CC(=O)N1CC1C=O >> C=[N+](/C=C/[O-])C(C)=O  133 ± 2  +86 ± 2
CC(=O)N1CC1C=O >> CC1=NCC(C=O)O1  189 ± 2  -66 ± 2
CC(=O)N1CC1C=O >> C/C(O)=N/CC=C=O  221 ± 3  -16 ± 2
CC(=O)N1CC1C=O >> C=C1O[C@H](O)[C@H]2CN12  226 ± 3  +50 ± 2
CC(=O)N1CC1C=O >> C=C(O)N1CC1C=O  304 ± 2  +79 ± 2
CC(=O)N1CC1C=O >> CC(=O)N1C/C1=C\O  312 ± 2  +85 ± 2
COc1ccc(N2CC2CCl)cc1 >> COC1=CC/C(=N\C/C=C\Cl)C=C1  200 ± 4  +59 ± 4
COc1ccc(N2CC2CCl)cc1 >> COC1=CC/C(=N\C/C=C/Cl)C=C1  213 ± 4  +59 ± 4
COc1ccc(N2CC2CCl)cc1 >> COc1ccc(NC/C=C/Cl)cc1  347 ± 4  -31 ± 4
C=N[C@H]1COC[C@]1(C)N >> C=C(N)COC/C=N/C  203 ± 3  +56 ± 3
C=N[C@H]1COC[C@]1(C)N >> C/N=C/COCC(C)=N  207 ± 3  +46 ± 3
C=N[C@H]1COC[C@]1(C)N >> C=NC1=C(C)COC1.N  288 ± 3  +58 ± 3
C=N[C@H]1COC[C@]1(C)N >> C=N[C@H]1CO[CH-][C@]1(C)[NH3+]  317 ± 3  +305 ± 3
C=N[C@H]1COC[C@]1(C)N >> C[C@]12COC[C@@H]1NCN2  415 ± 3  +35 ± 3